Calculated relative energies of isomers, kJ/mol (gas phase, no zero-point energy; best shapes found; machine-learned potential)

| isomer | energy |
|---|---|
| CCC1=CC[C@@H](O)[C@H]1C | 0 |
| CCC1=CCCOC1C | 23 ± 2 |
| C/C=C(\CC)CCC=O | 38 ± 2 |

---

| isomer | energy |
|---|---|
| CSC1CBCN1 | 0 |
| CSC1=[NH+]C[BH2-]C1 | 37 ± 2 |
| CSC1C=[BH-]C[NH2+]1 | 88 ± 2 |
| BCC(N=C)SC | 102 ± 2 |

---

| isomer | energy |
|---|---|
| C[C@@H]1C=NN=C(O)[C@@]1(C)N | 0 |
| C[C@@H]1CN=NC(=O)[C@@]1(C)N | 36 ± 3 |
| C[C@]1(N)[C@]2(C)CN=N[C@]12O | 91 ± 3 |
| CCC/N=N\C(=O)C(C)=N | 99 ± 3 |

---

| isomer | energy |
|---|---|
| C=CSC(CC)C(=O)C=C | 0 |
| C=C/C(=C/CC)OCC=S | 86 ± 3 |
| CCC1CC=C1OCC=S | 107 ± 3 |

---

| isomer | energy |
|---|---|
| OB(O)c1cccc(CCl)c1 | 0 |
| OB(O)C1=C/C(=C/Cl)C=CC1 | 116 ± 3 |
| OB1OC12C=CC=C(CCl)C2 | 266 ± 3 |
| OB1OC12C=C(CCl)C=CC2 | 270 ± 3 |

---

| isomer | energy |
|---|---|
| CC(=O)CC1CCC(=O)[SiH2]O1 | 0 |
| CC(=O)CC1(O)CC=C([SiH3])O1 | 127 ± 3 |
| CC(=O)CC(=O)CCC(=O)[SiH3] | 138 ± 3 |
| CC(=O)CC(=O)C/C=C(\O)[SiH3] | 149 ± 3 |
| CC1=CC(=O)CCC(O)([SiH3])O1 | 160 ± 3 |
| CC(=O)CC1=CCC(O)([SiH3])O1 | 165 ± 3 |
| CC(=O)/C=C(/O)CCC(=O)[SiH3] | 168 ± 3 |

---

| isomer | energy |
|---|---|
| O=C1C=CCC(O)CC1 | 0 |
| CC1CC(=O)CC=CO1 | 19 ± 2 |
| C=C/C=C1\CCC(O)O1 | 31 ± 2 |
| C=CCC(=O)CCC=O | 34 ± 2 |
| C[C@@H]1CC(=O)[C@H]1CC=O | 37 ± 2 |
| O=CC/C=C1/CCCO1 | 38 ± 2 |
| C=CCC1=CCC(O)O1 | 55 ± 2 |
| C=CCC1(O)CC=CO1 | 55 ± 2 |
| C=C/C=C(/O)CCC=O | 58 ± 2 |
| C=CCC(=O)C/C=C/O | 77 ± 2 |
| C=CC/C(O)=C/CC=O | 78 ± 2 |

---

| isomer | energy |
|---|---|
| C=CC(=O)CCC(=O)C1CCC1 | 0 |
| CC1OC(C2CCC2)=CCC1=O | 0 |
| C=CC1=CCC(O)(C2CCC2)O1 | 22 ± 2 |
| C=C/C(O)=C/CC(=O)C1CCC1 | 39 ± 2 |
| C=C[C@@]1(O)C[C@H]1C(=O)C1CCC1 | 86 ± 2 |
| C1=C2CCC(C3CCC3)(OC1)O2 | 131 ± 2 |

---

| isomer | energy |
|---|---|
| CN/C=C/C(C)OC | 0 |
| C/N=C/CCCOC | 3 ± 2 |
| CN/C=C/CCOC | 16 ± 2 |

---

| isomer | energy |
|---|---|
| C=C(O)C(C)=C=C=CON | 0 |
| CC1=C(O)CC1=C=CON | 4 ± 3 |
| CC1=C(O)CC(ON)C#C1 | 78 ± 3 |